Calculated start, saddle point and product (gas phase, electronic energies; from a machine-learned potential, ±0.5 kcal/mol)

COC(=O)C1C=C(c2ccco2)C1 → C=C(/C=C/C(=O)OC)c1ccco1 (ring opening)

Start (Å)
C -0.2 -1.3 -0.1
C -0.5 -0.2 -0.8
C -0.7 0.6 0.5
C -0.4 -0.7 1.2
C -0.5 0.2 -2.2
C -0.4 -0.5 -3.3
C -0.5 0.5 -4.4
C -0.7 1.7 -3.7
O -0.7 1.5 -2.4
C 0.7 -0.7 2.2
O 1.8 -1.1 1.9
O 0.4 -0.1 3.3
C 1.4 0.0 4.3
H 0.1 -2.3 -0.4
H -0.0 1.4 0.7
H -1.7 1.0 0.6
H -1.3 -1.1 1.8
H -0.2 -1.5 -3.5
H -0.5 0.3 -5.4
H -0.9 2.7 -4.1
H 1.0 0.5 5.2
H 2.2 0.6 3.9
H 1.8 -1.0 4.5

Saddle point (Å), 31.9 kcal/mol above the start
C 0.4 -0.8 -0.2
C -0.2 0.3 -0.8
C -0.5 1.2 0.2
C -0.0 -0.6 1.2
C -0.6 0.5 -2.2
C -0.7 -0.4 -3.3
C -1.0 0.4 -4.4
C -1.1 1.7 -3.9
O -0.9 1.7 -2.6
C 0.9 -0.9 2.3
O 2.0 -1.4 2.1
O 0.4 -0.6 3.5
C 1.3 -0.8 4.6
H 1.0 -1.5 -0.6
H 0.3 1.6 0.8
H -1.4 1.8 0.2
H -1.1 -0.6 1.4
H -0.5 -1.4 -3.2
H -1.1 0.1 -5.4
H -1.4 2.6 -4.4
H 0.9 -0.3 5.4
H 2.3 -0.3 4.3
H 1.5 -1.9 4.7

Product (Å), -10.2 kcal/mol from the start
C 0.3 0.2 0.2
C -0.4 1.2 -0.5
C -0.9 2.3 0.1
C 0.1 -0.2 1.5
C -0.6 1.0 -2.0
C -0.3 -0.0 -2.8
C -0.7 0.3 -4.1
C -1.2 1.6 -4.0
O -1.2 2.0 -2.7
C 0.9 -1.2 2.1
O 1.8 -1.9 1.5
O 0.6 -1.4 3.4
C 1.3 -2.4 4.1
H 1.1 -0.4 -0.3
H -0.7 2.5 1.1
H -1.4 3.1 -0.5
H -0.7 0.3 2.1
H 0.1 -1.0 -2.5
H -0.6 -0.2 -5.0
H -1.7 2.3 -4.7
H 0.9 -2.4 5.1
H 2.4 -2.1 4.1
H 1.2 -3.3 3.6

Changing bonds at start, saddle and product (Å; atoms numbered as listed): C3–C4 1.57, 2.14, 3.01


C[Si](C)(C)C1C=CC1 → C=C/C=C\[Si](C)(C)C (ring opening)

Start (Å)
C -0.4 2.1 0.2
C -0.2 2.5 -1.1
C -0.6 1.2 -1.7
C -0.9 0.8 -0.2
Si 0.1 -0.7 0.4
C -0.2 -1.0 2.2
C -0.4 -2.2 -0.6
C 1.9 -0.3 0.1
H -0.3 2.6 1.2
H 0.2 3.4 -1.5
H -1.6 1.3 -2.3
H 0.1 0.7 -2.2
H -2.0 0.6 -0.0
H -1.2 -1.2 2.4
H 0.4 -1.8 2.6
H 0.1 -0.1 2.8
H -0.3 -2.1 -1.6
H -1.5 -2.5 -0.4
H 0.2 -3.1 -0.3
H 2.1 -0.2 -1.0
H 2.2 0.5 0.6
H 2.5 -1.2 0.4

Saddle point (Å), 31.7 kcal/mol above the start
C -1.3 1.7 -0.8
C -0.2 2.5 -0.4
C 0.9 1.8 -0.9
C -0.8 0.4 -1.1
Si -0.1 -0.7 0.2
C 0.4 0.1 1.8
C 1.4 -1.6 -0.5
C -1.4 -2.0 0.5
H -2.3 2.0 -0.9
H -0.2 3.4 0.3
H 0.9 1.7 -2.0
H 1.9 1.8 -0.4
H -1.2 -0.1 -2.0
H -0.5 0.7 2.2
H 1.2 0.7 1.7
H 0.6 -0.7 2.5
H 1.2 -2.1 -1.5
H 2.3 -0.9 -0.7
H 1.8 -2.4 0.1
H -1.7 -2.5 -0.4
H -2.3 -1.6 0.9
H -1.0 -2.8 1.2

Product (Å), -7.5 kcal/mol from the start
C -1.0 1.7 -1.0
C 0.1 2.6 -0.5
C 1.4 2.2 -0.5
C -1.1 0.4 -0.9
Si -0.2 -0.9 0.2
C 0.3 -0.2 1.8
C 1.2 -1.6 -0.8
C -1.5 -2.2 0.5
H -1.7 2.3 -1.6
H -0.2 3.5 -0.0
H 1.7 1.3 -1.0
H 2.1 2.9 -0.1
H -2.0 -0.0 -1.4
H -0.5 0.3 2.3
H 1.1 0.5 1.7
H 0.6 -1.0 2.4
H 0.9 -2.0 -1.7
H 2.0 -0.9 -0.9
H 1.6 -2.5 -0.2
H -1.9 -2.6 -0.5
H -2.4 -1.8 1.0
H -1.1 -3.0 1.1

Changing bonds at start, saddle and product (Å; atoms numbered as listed): C3–C4 1.57, 2.18, 3.14